Isomers by computed energy, kcal/mol (gas phase, no zero-point energy; best shapes found; ±0.5 kcal/mol)

isomer,energy
N=COB1OCCS1,0.0
O=CB1NOCCS1,76.1
C1CSB2OC2NO1,104.8
C1CS[B-]23[OH+]C2N3O1,147.2

isomer,energy
N=CC1=NC(=N)CO1,0.0
N#CCNOCC#N,40.7
N=C1CONC=C=N1,81.7
NC1=CONC=C=N1,90.2

isomer,energy
NC(CO)C(=O)Br,0.0
N[C@H]1CO[C@@]1(O)Br,17.0
OC[C@H]1N[C@]1(O)Br,28.4

isomer,energy
S[SiH]1CC=CN1,0.0
C=CCN[SiH]=S,14.9
C/C=C\[NH+]=[Si-]\S,23.2
C/C=C\N=[SiH]\S,42.5
C=C[C@H]1N[Si@@H]1S,42.5